Loss of bromomethane, calculated (gas phase, no zero-point energy; products apart; closed-shell steps only; from a machine-learned potential, ±3 kJ/mol)

reaction energy, barrier in kJ/mol
CCC(C)(Br)OC → CBr.CCC(C)=O: 14, 275
CNC(Br)C(C)C → C/C=C/NC.CBr: 124, 342
C[C@@H]1NC[C@@](O)(CBr)[C@@H]1C → CBr.C[C@@H]1NCC(=O)[C@@H]1C: 51, 391
OCC(O)(O)C(O)CBr → CBr.O=CC(O)(O)CO: 88, 397